Computed barriers for different R in [R]CC(=O)OC(C)C (loss of acetone) (gas phase, no zero-point energy; products apart; closed-shell steps only; lowest routes found; machine-learned potential)

R = chloromethyl: CC(C)OC(=O)CCCl → CC(C)=O.O[C]CCCl

| R | barrier (kJ/mol) | reaction energy (kJ/mol) |
|---|---|---|
| silyl | 443 ± 2 | 314 ± 2 |
| 2-thienyl | 444 ± 4 | 322 ± 4 |
| 4-pyridyl | 444 ± 4 | 332 ± 4 |
| allyl | 445 ± 2 | 341 ± 2 |
| chloromethyl | 447 ± 3 | 342 ± 3 |
| amino | 448 ± 2 | 309 ± 2 |
| aminomethyl | 448 ± 3 | 327 ± 3 |